Calculated start, saddle point and product (electronic energies, gas phase; ±3 kJ/mol)

CC#CCC(C)PC → C=C=CC.C=CPC

21
reactant, positions in Å
C -1.35 -1.04 3.67
C -0.63 -0.92 2.41
C -0.03 -0.81 1.37
C 0.67 -0.65 0.09
C 0.21 0.60 -0.67
C 0.50 1.87 0.12
P 1.10 0.68 -2.30
C 0.22 -0.63 -3.25
H -2.38 -1.36 3.49
H -1.38 -0.09 4.19
H -0.88 -1.77 4.32
H 1.75 -0.58 0.27
H 0.51 -1.54 -0.52
H -0.86 0.52 -0.85
H 0.14 2.75 -0.41
H 1.57 1.99 0.28
H 0.01 1.83 1.09
H 0.37 1.78 -2.81
H 0.46 -0.53 -4.30
H 0.58 -1.61 -2.93
H -0.86 -0.59 -3.12

21
transition state, 254 kJ/mol above the reactant
C -0.60 -0.29 3.59
C -0.38 -0.39 2.12
C -0.23 -1.23 1.18
C -0.02 -1.35 -0.16
C -0.19 0.68 -0.79
C -0.20 1.57 0.29
P 1.29 0.66 -1.86
C 0.75 -0.52 -3.18
H -1.62 -0.55 3.85
H -0.42 0.73 3.94
H 0.07 -0.96 4.13
H 0.98 -1.61 -0.48
H -0.81 -1.75 -0.78
H -1.14 0.50 -1.28
H -1.11 2.11 0.50
H 0.72 2.08 0.56
H -0.33 0.68 1.46
H 0.99 1.83 -2.60
H 1.39 -0.39 -4.05
H 0.87 -1.55 -2.84
H -0.29 -0.36 -3.47

21
product, +107 kJ/mol relative to the reactant
C 0.07 -1.34 2.76
C 0.22 -1.11 1.28
C 0.72 -1.99 0.45
C 1.21 -2.86 -0.39
C -0.95 2.33 -0.60
C -0.90 2.66 0.70
P 0.55 1.81 -1.50
C -0.12 0.36 -2.41
H -0.98 -1.25 3.05
H 0.64 -0.60 3.32
H 0.42 -2.33 3.03
H 2.27 -2.89 -0.60
H 0.57 -3.58 -0.89
H -1.90 2.34 -1.12
H -1.78 2.96 1.24
H 0.04 2.65 1.24
H -0.10 -0.15 0.89
H 0.43 2.74 -2.56
H 0.60 0.05 -3.16
H -0.25 -0.47 -1.71
H -1.07 0.57 -2.90

Bond lengths, start to saddle to product (Å; atoms in order): C4–C5 1.54, 2.13, 5.62; C6–H17 1.09, 1.48, 2.93; C2–H17 3.12, 1.26, 1.09


C=C=C(CO)[C@H]1C[C@@H]1SN → C=O.CC#C[C@H]1C[C@@H]1SN (loss of formaldehyde)

21
reactant, positions in Å
C 2.05 -0.02 2.59
C 1.62 -0.01 1.35
C 1.24 0.05 0.10
C 2.01 0.86 -0.92
O 3.16 1.49 -0.41
C 0.03 -0.65 -0.41
C -1.06 -1.08 0.52
C -1.30 0.10 -0.38
S -2.31 -0.07 -1.82
N -3.86 -0.13 -1.11
H 2.74 -0.77 2.93
H 1.70 0.71 3.31
H 1.34 1.61 -1.34
H 2.30 0.19 -1.74
H 3.23 1.30 0.52
H 0.19 -1.26 -1.28
H -0.94 -0.88 1.57
H -1.59 -2.00 0.28
H -1.28 1.08 0.08
H -4.43 0.64 -1.43
H -4.33 -1.00 -1.33

21
transition state, 177 kJ/mol above the reactant
C 2.71 0.50 2.15
C 1.62 -0.07 1.50
C 1.00 -0.21 0.42
C 2.05 0.84 -0.75
O 3.08 1.40 -0.23
C -0.15 -0.78 -0.27
C -1.36 -1.24 0.49
C -1.44 0.02 -0.32
S -2.28 -0.00 -1.88
N -3.90 -0.11 -1.36
H 3.49 -0.17 2.48
H 2.49 1.30 2.86
H 1.20 1.49 -1.02
H 2.22 0.01 -1.44
H 3.09 1.05 1.08
H 0.09 -1.33 -1.17
H -1.33 -1.12 1.57
H -1.88 -2.10 0.12
H -1.43 0.96 0.21
H -4.43 0.69 -1.67
H -4.33 -0.96 -1.70

21
product, +53 kJ/mol relative to the reactant
C 2.97 0.42 2.09
C 1.84 -0.17 1.38
C 0.91 -0.65 0.77
C 1.75 1.74 -1.06
O 2.70 2.38 -0.69
C -0.19 -1.18 0.01
C -1.53 -1.42 0.67
C -1.38 -0.27 -0.27
S -2.02 -0.37 -1.92
N -3.68 -0.11 -1.64
H 3.72 -0.33 2.32
H 2.64 0.88 3.02
H 0.72 2.01 -0.77
H 1.85 0.86 -1.70
H 3.43 1.20 1.47
H 0.07 -1.86 -0.79
H -1.61 -1.19 1.72
H -2.09 -2.28 0.32
H -1.33 0.72 0.17
H -4.01 0.71 -2.12
H -4.22 -0.92 -1.92

Changing bonds at start, saddle and product (Å; atoms numbered as listed): C3–C4 1.51, 1.89, 3.12; O5–H15 0.96, 1.36, 2.57; C1–H15 2.72, 1.26, 1.09